Isomers by computed energy, eV (gas phase, electronic energies; best shapes found; from a machine-learned potential)

| isomer | energy |
|---|---|
| CC1=C(C)PNN1 | 0.00 |
| CC(=N)C(C)=[PH]=N | 0.46 ± 0.02 |
| C[C@H]1P2NN[C@]12C | 0.85 ± 0.02 |
| CC(=P)[C-](C)[NH+]=N | 1.27 ± 0.02 |
| CC1=[NH+]N[P-]C1C | 1.40 ± 0.03 |
| CC1=C(C)[P-]N[NH2+]1 | 1.70 ± 0.02 |
| CC1=[PH+]N[N-]C1C | 2.12 ± 0.09 |